Computed barriers for different R in [R]CN(C)N=O ([1,3] shift of a group) (gas phase, electronic energies; closed-shell steps only; lowest routes found; machine-learned potential, ±1.8 kJ/mol)

R = methyl: CCN(C)N=O → CCO/N=N/C

| R | barrier (kJ/mol) | reaction energy (kJ/mol) |
|---|---|---|
| amino | 185 | 14 |
| methoxy | 206 | 8 |
| hydroxy | 215 | 15 |
| silyl | 221 | 38 |
| trifluoromethyl | 222 | 37 |
| oxiranyl | 225 | 32 |
| mercapto | 226 | 26 |
| methyl | 231 | 24 |
| difluoromethyl | 233 | 33 |
| chloro | 243 | 22 |
| bromo | 245 | 25 |